Calculated reactions, lowest barriers found (electronic energies, gas phase; reactants and products apart; machine-learned potential, ±3 kJ/mol)

CC(N)CPO.CC(N)[SiH3]
1. CC(N)CPO[SiH3].CCN; barrier 196 kJ/mol, ΔE -111 kJ/mol
2. CC(N)[SiH2]N.CCCPO; barrier 339 kJ/mol, ΔE -116 kJ/mol